Calculated relative energies of isomers, eV (gas phase, no zero-point energy; best shapes found; from a machine-learned potential, ±0.03 eV)

isomer,energy
C=C1C(=O)OC(C)/C1=N\C,0.00
C=CC1=C(C(=O)O)CN1C,0.85
CC1OC(=O)C2=C1N(C)C2,1.45
CC1=C2C(=C(O)O1)CN2C,2.27
CC1OC(O)=C2[CH-][N+](C)=C21,3.80